Calculated relative energies of isomers, kcal/mol (electronic energies, gas phase; best shapes found; from a machine-learned potential)

isomer,energy
C/C=C/C(SC)=C(/C)S,0.0
CC/C=C(/SC)C(C)=S,0.1 ± 0.6
C=C(S)/C(=C\CC)SC,3.1 ± 0.6
CCC1CC(S)=C1SC,6.9 ± 0.6

---

isomer,energy
C/C=C1/COC(CC)C1,0.0
C/C=C/CC(C=O)CC,0.7 ± 0.4
C/C=C/C/C(=C\C)CO,11.3 ± 0.4
C/C=C1\C[C@H](CC)[C@H]1O,11.9 ± 0.4
C=C[C@]1(CO)C[C@@H]1CC,18.1 ± 0.4

---

isomer,energy
C[C@](N)(CN)[C@](O)(C=O)CO,0.0
C[C@](N)(CN)[C@]1(CO)O[C@@H]1O,10.4 ± 0.8
C[C@]([NH3+])([CH-]N)[C@](O)(C=O)CO,57.8 ± 0.8

---

isomer,energy
C=C(C)CC(=O)OC(C)=C=O,0.0
CC(=O)C(=O)C1(C)C=C(O)C1,1.5 ± 0.5
CC1=CC2(C1)OC(C)=C(O)O2,18.5 ± 0.5
CC(=C=O)OC1(O)C=C(C)C1,31.2 ± 0.5

---

isomer,energy
COC1=CC=NC1(C)N,0.0
COc1ccn(N)c1C,16.1 ± 0.6
COC1=C(C)[N+]([NH-])=CC1,43.4 ± 0.6

---

isomer,energy
O=C1CC(F)CO1,0.0
O=C1COCC1F,26.0 ± 0.5
OC1C=C(F)CO1,28.3 ± 0.5
F[C@H]1CO[C@@H]2O[C@@H]21,39.7 ± 0.5
O=C[C@H]1OC[C@@H]1F,45.0 ± 0.5
F[C@@H]1[C@@H]2OC[C@H]1O2,47.8 ± 0.5
FC1[CH-][O+]=COC1,80.4 ± 0.5